Calculated reactions, lowest barriers found (electronic energies, gas phase; relative to the pair in contact; products in contact; closed-shell steps only; from a machine-learned potential, ±0.6 kcal/mol)

Reactions of C=[N+]([O-])[O-].OB(O)c1ccc[nH]1

| product | barrier (kcal/mol) | reaction energy (kcal/mol) |
|---|---|---|
| C=[N+]([O-])n1cccc1B([O-])O.O | 70.8 | 15.2 |

* * *

Reactions of C/C(=[O+]\c1ccccc1)C(C)(C)O.O

| product | barrier (kcal/mol) | reaction energy (kcal/mol) |
|---|---|---|
| CC(=[OH+])C(C)(C)O.Oc1ccccc1 | 28.2 | 1.8 |
| C/C(=[O+]\C1=CC=CC(O)C1)C(C)(C)O | 78.8 | 28.5 |